Computed activation energies (gas phase, electronic energies; relative to separate molecules; ±2 kJ/mol)

CN(C)/[CH:2]=[CH:1]\O.[PH3:3]>>CN(C)[CH2:2][CH:1](O)[PH2:3]
broken P3-H4; formed C1-P3, C2-H4
activation energy 185 kJ/mol